Computed reactions and their energies (gas phase, no zero-point energy; products apart; closed-shell steps only)

reaction, reaction energy (kcal/mol)
C[Si](C)(C)C1CN1N >> C[Si](C)(C)C1=NC1.N  -4.5 ± 0.6
C/N=C(\C)C1=C(F)SC1 >> CC1=C(C(F)=S)CN1C  1.4 ± 0.6
CSN1CC1 >> C/C=N/SC  -23.5 ± 0.3
CSN1CC1 >> C=S=NCC  2.9 ± 0.3
CSN1CC1 >> C=CNSC  -16.9 ± 0.3
CSN1CC1 >> C1CN1.C=S  17.3 ± 0.4
CSN1CC1 >> CCCN=S  -4.3 ± 2.0
CSN1CC1 >> CCN1CS1  -9.0 ± 0.3
COCC(=S)CCS >> COC[C-]1CCS[SH+]1  30.3 ± 0.6
COCC(=S)CCS >> C=C(S)COC.C=S  28.6 ± 0.6
COCC(=S)CCS >> COCC1(S)CCS1  -1.1 ± 0.6
COCC(=S)CCS >> C=C(S)CCS.C=O  10.6 ± 0.6
COCC(=S)CCS >> COC/C(S)=C\CS  2.1 ± 0.6
COCC(=S)CCS >> COCC([S-])CC=[SH+]  46.5 ± 2.1
COCC(=S)CCS >> C=CC(=S)COC.S  19.1 ± 0.6
C=NC(=C\CC)/C(C)=C\C >> C=NC1=C(C)[C@H](C)[C@@H]1CC  3.9 ± 0.7
C=NC(=C\CC)/C(C)=C\C >> C=CC(=N\CC)/C(C)=C\C  0.0 ± 0.7
C=NC(=C\CC)/C(C)=C\C >> C/C=C(/C)C1=NCCCC1  -20.1 ± 0.7
CC#CC1CCPC=C1C >> C=C=C1[C@H]2CCPC[C@@]12C  19.8 ± 0.7
CCC1(C)CNCN1 >> C=NC(C)(CC)CN  9.1 ± 0.6
CCC1(C)CNCN1 >> C=NCC(C)(N)CC  7.6 ± 0.6
CCC1(C)CNCN1 >> C.CCC1=NCNC1  8.8 ± 0.6
CCC1(C)CNCN1 >> CC.CC1=NCNC1  11.0 ± 0.6
CCC1(C)CNCN1 >> CC/C(C)=N\CNC  10.8 ± 0.6
CCC1(C)CNCN1 >> CC1(C)CNCNC1  -3.0 ± 0.6
C/C=N\C=O >> C=C/N=C\O  6.0 ± 0.3
C/C=N\C=O >> C=CN=C=O.[H][H]  19.0 ± 0.3